Lowest calculated barriers found (gas phase, electronic energies; relative to separate molecules; products apart, ions in contact; closed-shell steps only)

Start: NCN=C(CS)CS

| product | barrier (kcal/mol) | reaction energy (kcal/mol) |
|---|---|---|
| NC/[NH+]=C(/C[S-])CS | 18.8 ± 0.6 | +13.3 ± 0.6 |
| C=N/C(=C\S)CS.N | 41.4 ± 0.6 | +16.9 ± 0.6 |
| C=C(CS)/N=C\N.S | 60.7 ± 0.6 | +8.0 ± 0.6 |
| NCN/C(=C/S)CS | 63.1 ± 0.6 | +0.8 ± 0.6 |
| C=N.N=C(CS)CS | 63.3 ± 0.6 | +18.0 ± 0.6 |

---

Start: C=C(O/C(F)=C/C)SCC

| product | barrier (kcal/mol) | reaction energy (kcal/mol) |
|---|---|---|
| C#CSCC.CCC(=O)F | 44.4 ± 0.7 | +4.5 ± 0.7 |
| C/C=C(\F)OC(C)=S.C=C | 45.0 ± 0.7 | +13.2 ± 0.7 |
| C/C=C(\F)CC(=O)SCC | 63.1 ± 0.7 | -27.5 ± 0.7 |
| CC#CF.CCSC(C)=O | 66.5 ± 0.7 | +25.4 ± 0.7 |
| C=C[C@@]1(F)O[C@]1(C)SCC | 73.5 ± 0.7 | +1.2 ± 0.7 |
| C/C=C(\F)OC(=S)CCC | 77.1 ± 2.1 | -12.5 ± 0.7 |

---

Start: C[SiH2]C(=S)N(F)Br

| product | barrier (kcal/mol) | reaction energy (kcal/mol) |
|---|---|---|
| C[SiH2]/C(=N\F)SBr | 15.1 ± 2.1 | -28.5 ± 0.5 |
| C[SiH2]F.S=C=NBr | 29.5 ± 0.5 | -80.0 ± 0.5 |
| BrN1[C]S1.C[SiH2]F | 29.6 ± 0.5 | -12.5 ± 0.5 |
| C[SiH2]/C(=N\Br)SF | 37.3 ± 2.1 | -35.7 ± 0.5 |

---

Start: CCC1CSCO1

| product | barrier (kcal/mol) | reaction energy (kcal/mol) |
|---|---|---|
| C/C=C/CSCO | 70.0 ± 0.5 | +9.8 ± 0.5 |
| C/C=C\CSCO | 71.7 ± 0.5 | +12.0 ± 0.5 |
| CC/C=C/SCO | 75.0 ± 0.5 | +11.5 ± 0.5 |
| CC/C=C\SCO | 76.3 ± 0.5 | +11.4 ± 0.5 |
| CCCCSC=O | 90.5 ± 2.1 | -6.0 ± 0.5 |

---

Start: BCC(=C)N=C.N=C1NC(P)O1

| product | barrier (kcal/mol) | reaction energy (kcal/mol) |
|---|---|---|
| BCC(=C)N(C)PC1NC(=N)O1 | 38.3 ± 2.2 | -25.4 ± 0.9 |
| BC/C(C)=N/CC1(P)NC(=N)O1 | 47.7 ± 2.2 | -32.0 ± 0.8 |

---

Start: C=CO/N=C/S.NOC1=CCP1

| product | barrier (kcal/mol) | reaction energy (kcal/mol) |
|---|---|---|
| C[C@@H](O/N=C/S)[C@@H]1CP=C1ON | 21.2 ± 0.8 | -34.8 ± 0.8 |
| NOC1=PCC1CCO/N=C/S | 25.1 ± 0.8 | -31.6 ± 0.8 |
| C=CON(C=S)[C@@H]1CP[C@H]1ON | 28.6 ± 0.8 | -21.8 ± 0.8 |
| C=CON(C=S)C1CP[C-]1[OH+]N | 46.5 ± 0.8 | +44.6 ± 0.8 |

---

Start: OCSNNC=C(F)F

| product | barrier (kcal/mol) | reaction energy (kcal/mol) |
|---|---|---|
| FC1(F)CNNSCO1 | 58.3 ± 0.7 | -25.5 ± 0.6 |
| C=O.FC(F)=CNNS | 58.4 ± 0.6 | +21.4 ± 0.6 |

---

Start: C[Si]1(C(=O)F)CC1

| product | barrier (kcal/mol) | reaction energy (kcal/mol) |
|---|---|---|
| C[Si]1(F)CC1.[C-]#[O+] | 22.8 ± 0.5 | -28.3 ± 0.5 |
| C=[Si](CC)C(=O)F | 74.6 ± 2.1 | +13.1 ± 0.5 |

---

Start: O=C(/C=C(\[O-])Cc1ccc(Cl)cc1)CC(F)F

| product | barrier (kcal/mol) | reaction energy (kcal/mol) |
|---|---|---|
| O=C(C/C([O-])=C/c1ccc(Cl)cc1)CC(F)F | 64.8 ± 1.2 | +5.3 ± 1.2 |
| C=C([O-])C(C(=O)CC(F)F)c1ccc(Cl)cc1 | 64.8 ± 1.2 | +18.6 ± 1.2 |
| O=C(C/C([O-])=C/C(F)F)Cc1ccc(Cl)cc1 | 68.7 ± 1.2 | +11.2 ± 1.2 |
| O=C/C(CC(F)F)=C(/[O-])Cc1ccc(Cl)cc1 | 121.6 ± 1.3 | -1.4 ± 1.2 |

---

Start: C1=C2CCCC=1NCC2

| product | barrier (kcal/mol) | reaction energy (kcal/mol) |
|---|---|---|
| C=C1C#CCCC1.C=N | 22.9 ± 0.7 | -19.5 ± 0.6 |
| C=C.C=C1C#CCCN1 | 27.7 ± 0.8 | -10.9 ± 0.6 |
| NCCC1=CCCC#C1 | 36.0 ± 0.8 | -36.3 ± 0.7 |

---

Start: C=C1NCP1.CSc1csc(O)n1

| product | barrier (kcal/mol) | reaction energy (kcal/mol) |
|---|---|---|
| C=C1[NH2+]CP1.CS/C(=C/[S-])N=C=O | 23.8 ± 0.9 | +21.4 ± 0.9 |

---

Start: C/N=C(\C)C1=CC(C)C1=O

| product | barrier (kcal/mol) | reaction energy (kcal/mol) |
|---|---|---|
| C/C=C/C(=C=O)/C(C)=N/C | 26.6 ± 0.7 | -2.0 ± 0.7 |
| C/C=C\C(=C=O)/C(C)=N/C | 30.3 ± 0.7 | -1.7 ± 0.7 |
| C/N=C(\C)C1=C(O)C(C)=C1 | 94.5 ± 0.8 | +35.6 ± 0.7 |